Computed reactions and their energies (gas phase, electronic energies; reactants and products apart; from a machine-learned potential, ±3 kJ/mol)

Reactions of CS.[SiH3]/C=C/CCl

| product | reaction energy (kJ/mol) | kind |
|---|---|---|
| CSC(C[SiH3])CCl | -100 | addition |
| CSC([SiH3])CCCl | -94 | addition |

Reactions of CS.CS(=O)/C=C/CCl

| product | reaction energy (kJ/mol) | kind |
|---|---|---|
| CSC([CH-][S+](C)O)CCl | 11 | addition |
| CSC(CCl)CS(C)=O | -97 | addition |
| CS/C=C/CCl.CSO | -20 |  |